Calculated relative energies of isomers, kcal/mol (gas phase, electronic energies; best shapes found; ±0.6 kcal/mol)

C=C/C(C=O)=C(/N)CC  0
C=C/C(C=O)=C(\N)CC  5
C/C=C(/C=O)C(=N)CC  6
CCC1(N)CC=C1C=O  20

---

Nc1ccc(PCS)cc1  0
NC1=CC=C2PCSC2C1  11
N=C1C=CC(PCS)=CC1  28

---

FC1(Br)CCC1  0
F[C@H]1C[C@@H](Br)C1  1
F[C@@H]1CC[C@@H]1Br  3
F[C@@H]1C[C@@H]1CBr  9

---

CPCC(C)=O  0
CC1CP(C)O1  0
C=C(C)OPC  7
CP/C=C(/C)O  7
CP/C=C(\C)O  10
C=C(O)CPC  12
CP1CC1(C)O  15

---

N/C=C1/C(=O)CC1N  0
N/C=C1\C(O)=CC1N  21
NC=C=C(O)/C=C/N  23
N/C=C1\C(=O)C1CN  33

---

CC(=O)NC/C=C/CN  0
C/C(O)=N\C/C=C/CN  14
C[C@@H](O)N1C[C@@H]1/C=C/N  32